Easiest calculated reactions found for N#Cc1ccc(C=N)cc1, by partner (electronic energies, gas phase; relative to separate molecules; machine-learned potential)

barrier and reaction energy in kcal/mol
dimethylborane → CB(C)N=Cc1ccc(C=N)cc1   9.3 ± 0.9   -38.6 ± 0.9
formic acid → N#Cc1ccc(C(N)OC=O)cc1   11.1 ± 0.9   -11.6 ± 0.9
methanethiol → CSC(N)c1ccc(C#N)cc1   30.9 ± 2.2   -17.3 ± 0.8
hydrazoic acid → N#CC1=CC=C(C=N)[C@@H]2NN=N[C@H]12   31.5 ± 0.9   6.0 ± 0.9
methyl vinyl ether → CO[C@@H]1C[C@H]2C=C(C=N)[C@@H]1C=C2C#N   33.5 ± 1.0   -1.2 ± 1.0
1,3-butadiene → N#C[C@@]12C=CC(C=N)=C[C@@H]1CC=CC2   37.6 ± 1.0   -8.1 ± 1.0
furan → N#CC1=C[C@@H]2C(C=N)=C[C@H]1[C@H]1OC=C[C@H]12   40.2 ± 1.1   10.0 ± 1.1
phosphine → N=Cc1ccc(C(=N)P)cc1   52.7 ± 0.8   -6.3 ± 0.8
ammonia → N=Cc1ccc(C(=N)N)cc1   54.6 ± 0.8   -10.3 ± 0.8